Calculated reactions, lowest barriers found (gas phase, no zero-point energy)

reaction, barrier, reaction energy (kcal/mol)
C=C(CCl)C1CO1>>C=C(CCl)CC=O,53.6 ± 2.1,-22.1 ± 0.5
C=C(CCl)C1CO1>>C=C(CCl)C(C)=O,62.6 ± 2.1,-29.4 ± 0.5
C=C(CCl)C1CO1>>C/C(=C\C=O)CCl,65.3 ± 2.1,-24.8 ± 0.5
C=C(CCl)C1CO1>>OCC1C=C1CCl,74.8 ± 0.5,20.2 ± 0.5